Computed activation energies (gas phase, no zero-point energy; relative to separate molecules; ±2 kJ/mol)

{
 "reactant": "C#CCCBr.C=CO",
 "reactions_kj_mol": [
  {
   "product": "C=C(CC=O)CCBr",
   "barrier": 116,
   "type": "addition"
  },
  {
   "product": "OCCC=C=CCBr",
   "barrier": 147,
   "type": "addition"
  },
  {
   "product": "C=COC(=C)CCBr",
   "barrier": 212,
   "type": "addition"
  },
  {
   "product": "C=CO/C=C/CCBr",
   "barrier": 236,
   "type": "addition"
  }
 ]
}

* * *

{
 "reactant": "CC(Br)c1ccc(Cl)cc1.O=[O+][O-]",
 "reactions_kj_mol": [
  {
   "product": "C[C@H](Br)[C@@]12C=CC(Cl)=C[C@@H]1OOO2",
   "barrier": 45,
   "type": "cycloaddition"
  },
  {
   "product": "C[C@H](Br)C1=CC=C(Cl)[C@@H]2OOO[C@H]12",
   "barrier": 54,
   "type": "[3+2] cycloaddition"
  }
 ]
}